Isomers by computed energy, kcal/mol (electronic energies, gas phase; best shapes found)

isomer,energy
COCC(C)=C=O,0.0
CO[C@@H]1C(=O)[C@H]1C,23.0 ± 0.3
COC1C(C)=C1O,33.8 ± 0.3

isomer,energy
N=C(CO)C(Cl)(Cl)C[SiH2]O,0.0
OCC1(O)N[SiH2]CC1(Cl)Cl,0.7 ± 0.7
N[SiH2]CC(Cl)(Cl)C(=O)CO,4.6 ± 0.7
N[SiH2]CC(Cl)(Cl)/C(O)=C/O,15.1 ± 0.7